Loss of acetylene, calculated barrier and reaction energy (gas phase, no zero-point energy; products apart, ions in contact; closed-shell steps only)

(barrier, reaction energy; kJ/mol)
- C#C[C@@](C)(N)C[C@H](Br)CO → C#C.C/C(N)=C/C(Br)CO: 286 ± 3, 73 ± 3
- CS(=O)([O-])=CC=O → C#C.CS(=O)(=O)[O-]: 289 ± 2, 39 ± 2
- C#CC(O)(Cl)CC → C#C.CCC(=O)Cl: 334 ± 2, 23 ± 2
- C=CN=C=C(C)C(=O)O → C#C.CC(C#N)C(=O)O: 239 ± 3, 75 ± 3
- C#C[C@@H](O)O[C@@H](C)CC → C#C.CCC(C)OC=O: 260 ± 2, -10 ± 2
- C=CC1(C)C=CCC=C1C → C#C.CC1=C(C)CCC=C1: 296 ± 2, 158 ± 2
- C=CC1(C)C=CCC=C1C → C#C.CC1=CCCC=C1C: 299 ± 2, 155 ± 2
- C=CC[C@@H](Cl)[C@@H](C)OC → C#C.CO[C@H](C)[C@@H](C)Cl: 494 ± 9, 156 ± 3
- C=COC(C)C → C#C.CC(C)O: 342 ± 1, 141 ± 1
- C#CC(C)(CSC)OC → C#C.CO/C(C)=C/SC: 341 ± 3, 82 ± 3